Addition, calculated (electronic energies, gas phase; relative to separate molecules; closed-shell steps only; machine-learned potential)

reaction energy in kcal/mol
CC1=NC1(C)C.S=C(Cl)C1=CC1 | CC1=[N+](C2C/C2=C(\[S-])Cl)C1(C)C | -1.8 ± 0.8
C=[O+][O-].COC(C)=O | C=C(OC)OCOO | -18.6 ± 0.3
COC(=O)Cc1ccco1.O=CO | COC(O)(Cc1ccco1)OC=O | 2.5 ± 0.5
COC(=O)CC(C)(C)C.O=CO | COC(O)(CC(C)(C)C)OC=O | 5.9 ± 0.5
C#CCCOC(C)=O.C=P | CPC=C=CCOC(C)=O | -32.8 ± 0.7
Bn1cccc1O.C=C(C)OC#N | BN1C=CC(C(C)(C)OC#N)C1=O | -35.0 ± 0.9
COC(=O)COC(C)=O.Cl | COC(=O)COC(C)(O)Cl | 6.8 ± 0.7
C=CC/N=C\P.O=C(S)CCO | CC(C/N=C\P)OC(=S)CCO | -14.8 ± 0.8
CC(F)C(=O)O.CC=C=C=CO | CC=C=C=COC(O)(O)C(C)F | 0.2 ± 0.8
C1=CCC=C1.COC(=O)CCCl | COC(O)(CCCl)C1C=CC=C1 | 4.5 ± 0.8
COC(=O)COC(F)(F)F.CS | COC(O)(COC(F)(F)F)SC | 2.2 ± 0.8
CCCOC(C)=O.N | CCCOC(C)(N)O | 4.9 ± 0.6
C=P.COC(C)=O | C=POC(C)OC | -10.0 ± 0.5
C#CCCOC(C)=O.C=COC | C#CCCOC(=C)OC(C)OC | 8.0 ± 0.5
C=CCCSS.SC1C=CC1 | SSCCCCSC1C=CC1 | -22.4 ± 0.8
COCOC(C)=O.O=CO | C=C(OCOC)OC(O)O | 30.6 ± 0.4
C#N.CC(=O)CCOC(C)=O | C=C(OC=N)OCCC(C)=O | 22.6 ± 0.8
C#CCCC(=O)OC.NO | C=C(CCC(=O)OC)ON | -32.0 ± 0.7
COCCOC(C)=O.P | COCCOC(C)(O)P | 4.6 ± 0.6
BO.C=CCC(=O)OC | BOCCCC(=O)OC | -16.0 ± 0.6
COC(=O)COc1ccccc1.Cl | COC(=O)CO[C@H]1C=CC=C[C@@H]1Cl | 21.5 ± 0.9
COC(C)=O.c1ccoc1 | COC(=O)CC1C=CCO1 | -2.3 ± 0.4
C=CC=C.CC(=O)OCC(N)=O | C=CC(C)NC(=O)COC(C)=O | -17.7 ± 0.8
C=CO.CC(=O)OCS(C)=O | CC(=O)O[CH-][S+](C)OCCO | 17.7 ± 0.8
CC(=O)OCC(F)(F)F.CS | CSOC(C)OCC(F)(F)F | 20.0 ± 0.8